[R]CC=[NH2+] ([1,3] hydrogen shift): computed barriers for 7 substituents R (electronic energies, gas phase; closed-shell steps only; lowest routes found; machine-learned potential, ±1.2 kJ/mol)

R = chloro: [NH2+]=CCCl → [NH3+]/C=C/Cl

barrier, reaction energy (kJ/mol)
R = amino, 318, +32
R = methyl, 322, +37
R = mercapto, 322, +37
R = methylthio, 325, +40
R = hydroxy, 335, +43
R = chloro, 350, +54
R = bromo, 350, +57